Computed reactant, transition state and product (electronic energies, gas phase; machine-learned potential, ±0.6 kcal/mol)

CNC[C@]1(Br)[C@H]2C[C@]21N → CNCC1=CCC1(N)Br

Start (Å)
C -2.57 -1.75 -0.32
N -1.26 -1.27 -0.73
C -0.87 -0.09 0.00
C 0.44 0.46 -0.50
Br 0.17 1.21 -2.34
C 1.69 -0.24 -0.18
C 2.65 0.90 -0.30
C 1.37 1.10 0.44
N 1.24 1.53 1.78
H -3.36 -0.99 -0.39
H -2.86 -2.60 -0.94
H -2.52 -2.09 0.71
H -1.28 -1.04 -1.72
H -1.62 0.71 -0.02
H -0.73 -0.39 1.05
H 1.81 -1.23 0.24
H 3.53 0.84 0.32
H 2.77 1.36 -1.27
H 0.39 1.19 2.20
H 1.24 2.54 1.83

Saddle point (Å), 6.2 kcal/mol above the start
C -2.51 -1.90 -0.36
N -1.18 -1.38 -0.65
C -0.89 -0.21 0.14
C 0.45 0.33 -0.24
Br -0.12 1.27 -2.39
C 1.70 -0.31 -0.22
C 2.55 0.93 -0.26
C 1.28 1.25 0.45
N 1.09 1.92 1.59
H -3.30 -1.15 -0.49
H -2.72 -2.74 -1.03
H -2.55 -2.27 0.66
H -1.13 -1.09 -1.62
H -1.64 0.59 0.05
H -0.84 -0.51 1.20
H 1.95 -1.34 -0.02
H 3.46 0.95 0.33
H 2.64 1.38 -1.24
H 0.18 1.95 2.02
H 1.81 2.51 1.96

Product (Å), -19.9 kcal/mol from the start
C -2.42 -2.20 -0.09
N -1.07 -1.71 -0.30
C -0.90 -0.36 0.22
C 0.47 0.13 -0.04
Br 0.23 2.72 -1.35
C 1.63 -0.40 -0.45
C 2.40 0.91 -0.44
C 1.06 1.51 0.06
N 1.08 2.13 1.33
H -3.19 -1.53 -0.47
H -2.53 -3.17 -0.56
H -2.59 -2.33 0.98
H -0.86 -1.70 -1.29
H -1.62 0.36 -0.21
H -1.08 -0.38 1.30
H 1.93 -1.41 -0.69
H 3.20 0.99 0.30
H 2.72 1.29 -1.40
H 0.15 2.35 1.66
H 1.63 2.97 1.33

Bond lengths, start to saddle to product (Å; atoms in order): C4–Br5 2.00, 2.42, 2.91; C6–C8 1.51, 1.75, 2.06; Br5–C8 3.03, 3.17, 2.04